Calculated reaction energies (electronic energies, gas phase; products apart; closed-shell steps only; machine-learned potential, ±1.5 kJ/mol)

Reactions of CC/C=C(/C)CC(C)C

| product | reaction energy (kJ/mol) | kind |
|---|---|---|
| C=C(C)CCC.C=CC | 105 | loss of propene |
| C=C(C)/C=C\C.CCC | 97 |  |